Computed reactions, easiest found (gas phase, electronic energies; products apart; closed-shell steps only; ±0.03 eV)

reaction, barrier, reaction energy (eV)
C=CC1(CC)CCON1C >> C=C.C=C/C(CC)=[N+](/C)[O-]  1.79  +1.08
C=CC1(CC)CCON1C >> C=CC(CC)(CCO)N=C  2.35  -1.05
C=CC1(CC)CCON1C >> C=[C-]C1(CC)CCO[NH+]1C  2.87  +2.80
C=CC1(CC)CCON1C >> CN1OCCC12CCCC2  4.47  -0.73
CCC1CCNC(=O)CC1 >> CCC1CCN=C(O)CC1  1.93  +0.48
CCC1CCNC(=O)CC1 >> CCC1CC=C(O)NCC1  2.89  +1.01
CCC1CCNC(=O)CC1 >> C=CC(CC)CCC(N)=O  3.89  +0.61
CCC1CCNC(=O)CC1 >> CCC(CC)CCN=C=O  4.60  +0.52
CCC1CCNC(=O)CC1 >> C=NC(=O)CCC(C)CC  5.06  +1.16